Computed reactions and their energies (gas phase, electronic energies; products apart; ±0.02 eV)

# O/N=C(/Cl)C(S)Cl
* Cl.O=N/C(Cl)=C/S, ΔE 0.92 eV  (loss of hydrogen chloride)
* Cl.O/N=C(/Cl)C=S, ΔE 0.60 eV  (loss of hydrogen chloride)
* Cl.O=N/C(Cl)=C\S, ΔE 1.05 eV  (loss of hydrogen chloride)
* O=N/C(Cl)=C/Cl.S, ΔE 1.35 eV  (loss of hydrogen sulfide)
* O=N/C(Cl)=C\Cl.S, ΔE 1.50 eV  (loss of hydrogen sulfide)
* ON[C@]1(Cl)S[C@@H]1Cl, ΔE 0.46 eV
* O/C(=N/Cl)C(S)Cl, ΔE -0.66 eV
* O=N/C(Cl)=C(\S)Cl.[H][H], ΔE 2.03 eV  (loss of hydrogen)